Addition, calculated barrier (electronic energies, gas phase; relative to separate molecules; closed-shell steps only; from a machine-learned potential)

(barrier; kJ/mol)
CNPC(C)=O.N=C(O)N=S | C=C(OSNC(=N)O)PNC | 56 ± 9
CC1NC(=O)O1.O[C@@H]1[C@H](S)[C@H]1Cl | C[C@@H]1N[C@@](O)(S[C@H]2[C@@H](O)[C@@H]2Cl)O1 | 126 ± 4
C=C(N)CN=O.CC(S)(Cl)C=N | CC(S)(Cl)CNC/C(N)=C/N=O | 158 ± 4
C=NCCN=N.CC(=O)[SiH3] | CC(=O)[SiH2]N(C)CCN=N | 169 ± 3
C=NSC=O.CO/C=C(/C)Br | C=NSCOC(OC)C(=C)Br | 198 ± 3
C=C(N)CN=O.CC(S)(Cl)C=N | C[C@@](S)(Cl)/C=N/C[C@@H](N)CN=O | 339 ± 4